Calculated reaction path (electronic energies, gas phase; machine-learned potential, ±2 kJ/mol)

CC1[SH+][BH2-]CN1N → C.N[N+]1=CS[BH2-]C1 (loss of methane)

18
reactant, positions in Å
B 1.12 -1.60 -0.98
C 1.00 -1.07 0.54
N 0.42 0.28 0.56
N 0.11 0.74 1.88
C -0.82 0.27 -0.19
C -1.43 1.64 -0.38
S -0.39 -0.50 -1.78
H 2.08 -1.24 -1.60
H 0.79 -2.74 -1.17
H 0.37 -1.73 1.16
H 1.98 -1.01 1.02
H -0.08 -0.07 2.47
H 0.95 1.18 2.24
H -1.56 -0.43 0.24
H -1.64 2.07 0.60
H -2.35 1.59 -0.96
H -0.72 2.30 -0.89
H 0.33 0.55 -2.22

18
transition state, 287 kJ/mol above the reactant
B 1.21 -1.42 -1.02
C 0.98 -1.20 0.57
N 0.16 0.02 0.70
N -0.26 0.44 1.98
C -0.89 0.12 -0.22
C -0.89 1.85 -0.72
S -0.66 -1.05 -1.62
H 1.93 -0.60 -1.51
H 1.43 -2.55 -1.36
H 0.47 -2.04 1.06
H 1.92 -1.01 1.09
H -0.55 -0.38 2.52
H 0.55 0.83 2.45
H -1.91 0.10 0.16
H -0.95 2.19 0.31
H -1.76 2.14 -1.30
H 0.06 2.17 -1.16
H -0.69 0.66 -1.38

18
product, -35 kJ/mol relative to the reactant
B 1.19 -1.91 -0.84
C 1.01 -1.64 0.76
N -0.08 -0.66 0.92
N -0.40 -0.05 2.14
C -0.92 -0.54 -0.08
C -0.82 2.90 -1.24
S -0.62 -1.35 -1.50
H 1.95 -1.14 -1.37
H 1.36 -3.06 -1.14
H 0.73 -2.52 1.34
H 1.91 -1.21 1.21
H -0.48 -0.78 2.84
H 0.40 0.52 2.41
H -1.79 0.09 0.08
H -0.88 2.81 -0.16
H -1.77 3.27 -1.63
H -0.03 3.58 -1.51
H -0.62 1.92 -1.68

Bond lengths, start to saddle to product (Å; atoms in order): C5–C6 1.51, 1.80, 3.63; S7–H18 1.34, 1.73, 3.27; C6–H18 2.77, 1.37, 1.09